Calculated reaction path (electronic energies, gas phase; ±0.6 kcal/mol)

CC#CC(O)(CC)CF → C=C.CC=C=C(O)CF (loss of ethylene)

Start (Å)
C 1.9 -1.3 2.4
C 1.3 -0.6 1.3
C 0.7 -0.0 0.4
C -0.0 0.7 -0.6
O -0.5 2.0 -0.1
C -1.2 -0.1 -1.2
C -2.2 -0.4 -0.1
C 0.9 1.1 -1.7
F 1.3 -0.0 -2.4
H 3.0 -1.3 2.2
H 1.7 -0.9 3.4
H 1.7 -2.4 2.4
H -0.6 1.9 0.8
H -0.8 -1.0 -1.6
H -1.7 0.5 -1.9
H -2.6 0.5 0.4
H -1.8 -1.0 0.7
H -3.1 -0.9 -0.5
H 0.4 1.7 -2.5
H 1.8 1.6 -1.3

Saddle point (Å), 60.1 kcal/mol above the start
C 1.0 -1.4 2.4
C 0.5 -0.6 1.3
C 0.9 0.3 0.4
C 0.4 1.0 -0.6
O 0.2 2.4 -0.4
C -1.3 0.2 -1.0
C -1.8 -0.7 -0.0
C 1.1 0.9 -2.0
F 1.3 -0.4 -2.3
H 2.1 -1.4 2.5
H 0.6 -1.0 3.3
H 0.7 -2.4 2.3
H -0.0 2.5 0.5
H -1.0 -0.3 -2.0
H -1.8 1.1 -1.1
H -2.5 -0.4 0.7
H -0.6 -0.8 0.9
H -1.9 -1.8 -0.3
H 0.4 1.4 -2.7
H 2.0 1.5 -2.0

Product (Å), +27.5 kcal/mol from the start
C 1.5 -1.2 2.3
C 0.5 -0.6 1.4
C 0.7 0.4 0.5
C 1.0 1.3 -0.4
O 0.8 2.7 -0.1
C -2.1 -0.3 -1.2
C -3.0 -1.1 -0.6
C 1.3 1.1 -1.8
F 1.4 -0.3 -2.1
H 2.5 -0.7 2.2
H 1.2 -1.0 3.4
H 1.6 -2.3 2.2
H 0.6 2.8 0.8
H -1.2 -0.7 -1.7
H -2.1 0.8 -1.2
H -3.8 -0.6 -0.1
H -0.5 -1.0 1.4
H -2.9 -2.1 -0.6
H 0.6 1.5 -2.5
H 2.3 1.5 -2.0

Changing bonds at start, saddle and product (Å; atoms numbered as listed): C4–C6 1.53, 2.03, 3.53; C7–H17 1.09, 1.50, 3.19; C2–H17 3.16, 1.24, 1.09